Calculated barriers (gas phase, electronic energies; relative to separate molecules; closed-shell steps only; ±1.9 kJ/mol)

# N[C@@H]1N=CO[C@@H]1F

| product | barrier (kJ/mol) | kind |
|---|---|---|
| [C-]#[N+][C@@H](N)[C@H](O)F | 257 |  |
| NC(F)/C=N/C=O | 278 |  |
| N=COC(F)C=N | 288 |  |
| N/C(CF)=N/C=O | 295 |  |


# C=CC=C=O.P

| product | barrier (kJ/mol) | kind |
|---|---|---|
| C/C=C\C(=O)P | 146 | addition |
| C=C/C=C(\O)P | 152 | addition |
| C=CC(P)C=O | 156 | addition |
| O=C/C=C\CP | 161 | addition |
| O=C=CCCP | 219 | addition |


# C#[N+][O-].C[Si](C)(C)C=C=O

| product | barrier (kJ/mol) | kind |
|---|---|---|
| C[Si](C)(C)C(=C=O)/C=N\O | 72 | addition |
| C[Si](C)(C)C1ON=CC1=O | 94 | [3+2] cycloaddition |
| C[Si](C)(C)C#CO/C=N\O | 199 | addition |


# C=CC(=C)C.O=C=CC=O

| product | barrier (kJ/mol) | kind |
|---|---|---|
| CC1=CCO/C(=C\C=O)C1 | 83 | [4+2] cycloaddition |
| C=C(C)C1CC(=O)C=CO1 | 92 | [4+2] cycloaddition |
| CC1=CCC(=O)C(C=O)C1 | 128 | [4+2] cycloaddition |
| C=C(C)C(C)OC#CC=O | 185 | addition |
| C=C(C)CCOC=C=C=O | 197 | addition |